Lowest calculated barriers found (gas phase, no zero-point energy; products apart; closed-shell steps only; ±2 kJ/mol)

Reactions of O=C(O)CO[SiH2]CO
- OC[Si@@H]1OC[C@@H](O)O1: barrier 210 kJ/mol   ΔE = -84 kJ/mol
- OC[Si@@H]1OC[C@H](O)O1: barrier 214 kJ/mol   ΔE = -93 kJ/mol
- O=CCO[SiH](O)CO: barrier 232 kJ/mol   ΔE = -94 kJ/mol
- C[SiH](O)OCC(=O)O: barrier 265 kJ/mol   ΔE = -220 kJ/mol
- C=O.[H][H].[OH+]=C1CO[SiH-]O1: barrier 302 kJ/mol   ΔE = +276 kJ/mol
- OC[SiH2]OC=C(O)O: barrier 327 kJ/mol   ΔE = +113 kJ/mol  ([1,3] hydrogen shift)
- CO[SiH2]CO.O=C=O: barrier 349 kJ/mol   ΔE = -11 kJ/mol  (loss of carbon dioxide)
- O.O=C=CO[SiH2]CO: barrier 352 kJ/mol   ΔE = +203 kJ/mol  (loss of water)

* * *

Reactions of C=C1CCC(NO)OC1
- C=C(CO)CC/C=N\O: barrier 237 kJ/mol   ΔE = +17 kJ/mol
- C=C(C)CCC(=O)NO: barrier 270 kJ/mol   ΔE = -63 kJ/mol
- C=C1CCC(=N)OC1.O: barrier 273 kJ/mol   ΔE = -133 kJ/mol  (loss of water)
- C[C@@]12CC[C@@H](OC1)N2O: barrier 311 kJ/mol   ΔE = -47 kJ/mol
- C=C1CCNC(O)OC1: barrier 319 kJ/mol   ΔE = -135 kJ/mol
- C=C(CC)CO/C=N/O: barrier 430 kJ/mol   ΔE = +27 kJ/mol

* * *

Reactions of CC(=O)N[SiH2]OCCl
- C/C(O)=N\[SiH2]OCCl: barrier 189 kJ/mol   ΔE = +57 kJ/mol  ([1,3] hydrogen shift)
- C.O=C=N[SiH2]OCCl: barrier 366 kJ/mol   ΔE = +33 kJ/mol  (loss of methane)

* * *

Reactions of NC/C(CCNO)=C(/O)S
- NCC(=C=S)CCNO.O: barrier 189 kJ/mol   ΔE = +72 kJ/mol  (loss of water)
- N=CC/C(CN)=C(\O)S.O: barrier 270 kJ/mol   ΔE = -94 kJ/mol  (loss of water)